Calculated reactions (gas phase, electronic energies; reactants and products apart; closed-shell steps only)

reactant: CC(C(C)=[C:2]=C(C)N)=[CH2:1]
product: CC1=C(C)/[C:2](=C(\C)N)[CH2:1]1
bonds: formed C1–C2
barrier: 157 ± 3 kJ/mol
reaction energy: -30 ± 3 kJ/mol

reactant: CC([C:2](C)=[CH2:1])=[C:3]=C(C)[NH2:4]
product: CC1=[C:3](C(C)=[NH:4])[C:2]1(C)[CH3:1]
bonds: broken N4–H5; formed C1–H5, C2–C3
barrier: 204 ± 3 kJ/mol
reaction energy: 53 ± 3 kJ/mol

reactant: C=C(C)C(C)=[C:1]=C(N)[CH3:2]
product: C=C(C)/C(C)=[CH:1]\C(N)=[CH2:2]
bonds: broken C2–H3; formed C1–H3
barrier: 260 ± 3 kJ/mol
reaction energy: -44 ± 3 kJ/mol

reactant: CC(=C=[C:2](C)[NH2:3])C(C)=[CH2:1]
product: C/C(C#[C:2]C)=C(\C)[CH2:1][NH2:3]
bonds: broken C2–N3; formed C1–N3
barrier: 265 ± 3 kJ/mol
reaction energy: 18 ± 3 kJ/mol

reactant: C=[C:1]([CH3:2])[C:3](C)=C=[C:4](C)N
product: C=[C:1]=[CH2:2].C[C:3]#C[CH:4](C)N
bonds: broken C1–C3, C2–H5; formed C4–H5
barrier: 329 ± 3 kJ/mol
reaction energy: 188 ± 3 kJ/mol

---

reactant: CS/C(=C(\C)[NH:1]C)[CH:2](C)[CH3:3]
product: CSC(/C(C)=[N:1]/C)=[CH:2]\C.[CH4:3]
bonds: broken N1–H4, C2–C3; formed C3–H4
barrier: 260 ± 3 kJ/mol
reaction energy: 60 ± 3 kJ/mol

reactant: CN/C(=C(\C(C)C)[S:2][CH3:3])[CH3:1]
product: CNC(C(C(C)C)=[S:2])=[CH2:1].[CH4:3]
bonds: broken C1–H4, S2–C3; formed C3–H4
barrier: 261 ± 9 kJ/mol
reaction energy: 40 ± 3 kJ/mol

---

reactant: N/[C:1](C[SH:2])=[C:3](\Cl)OC(=O)F
product: N[C@:1]1([C@H:3](Cl)OC(=O)F)C[S:2]1
bonds: broken S2–H4; formed C1–S2, C3–H4
barrier: 174 ± 3 kJ/mol
reaction energy: -5 ± 3 kJ/mol

reactant: N/C([CH2:1]S)=[C:2](\Cl)O[C:3](F)=[O:4]
product: N/C(=[CH:1]/S)[C@@:2]1(Cl)O[C@@:3]1(F)[OH:4]
bonds: broken C1–H5; formed C2–C3, O4–H5
barrier: 237 ± 3 kJ/mol
reaction energy: 117 ± 3 kJ/mol

reactant: N/[C:1](C[SH:2])=C(\Cl)[O:3][C:4](=O)F
product: N[C:1]1(C(Cl)=[O:3])C[S:2]1.O=[CH:4]F
bonds: broken S2–H5, O3–C4; formed C1–S2, C4–H5
barrier: 243 ± 9 kJ/mol
reaction energy: 42 ± 3 kJ/mol

reactant: N/C(=C(\Cl)O[C:2](F)=[O:3])[CH2:1]S
product: NC1=C(Cl)O[C@@:2](F)([OH:3])[C@H:1]1S
bonds: broken C1–H4; formed C1–C2, O3–H4
barrier: 353 ± 3 kJ/mol
reaction energy: 15 ± 3 kJ/mol

---

reactant: B1NC1[C:2]#[N:1].O=NSC[NH2:3]
product: O=NSC[NH:3][C:2](C1BN1)=[NH:1]
bonds: broken N3–H4; formed N1–H4, C2–N3
barrier: 229 ± 3 kJ/mol
reaction energy: -64 ± 3 kJ/mol

---

reactant: CC(=C=[NH:1])[C:2](Cl)(C(C)(C)S)[Br:3]
product: C/C(C#[N:1])=[C:2](\Cl)C(C)(C)S.[BrH:3]
bonds: broken N1–H4, C2–Br3; formed Br3–H4
barrier: 114 ± 3 kJ/mol
reaction energy: -44 ± 3 kJ/mol

reactant: CC(=[C:1]=N)[C:2](Br)(C(C)(C)S)[Cl:3]
product: C/C([C:1](=N)[Cl:3])=[C:2](\Br)C(C)(C)S
bonds: broken C2–Cl3; formed C1–Cl3
barrier: 118 ± 3 kJ/mol
reaction energy: -52 ± 3 kJ/mol

reactant: CC(C)(C(Cl)(Br)[C:1](C)=[C:2]=N)[SH:3]
product: CC1(C)[C@](Cl)(Br)[C@@H:1](C)[C:2](=N)[S:3]1
bonds: broken S3–H4; formed C1–H4, C2–S3
barrier: 181 ± 4 kJ/mol
reaction energy: -150 ± 3 kJ/mol

reactant: CC(=[C:1]=N)[C:2](Cl)(Br)[C:3](C)(C)[SH:4]
product: C/C([CH:1]=N)=[C:2](/Cl)Br.C[C:3](C)=[S:4]
bonds: broken C2–C3, S4–H5; formed C1–H5
barrier: 199 ± 3 kJ/mol
reaction energy: 42 ± 3 kJ/mol

reactant: CC(=C=N)[C:1](Cl)([Br:2])[C:3](C)([CH3:4])[SH:5]
product: CC(=C=N)[C:1](Cl)([C:3](C)=[S:5])[CH3:4].[BrH:2]
bonds: broken C1–Br2, C3–C4, S5–H6; formed C1–C4, Br2–H6
barrier: 233 ± 3 kJ/mol
reaction energy: 43 ± 3 kJ/mol

reactant: CC(C)(C(Cl)(Br)[C:1](C)=[C:2]=N)[SH:3]
product: CC1(C)[C@](Cl)(Br)[C@H:1](C)[S:3]1.[NH+]#[C-:2]
bonds: broken C1–C2, S3–H4; formed C1–S3, C1–H4
barrier: 248 ± 3 kJ/mol
reaction energy: 39 ± 3 kJ/mol

---

reactant: C/[N:1]=C(\P1CN1)[OH:2]
product: C[NH:1]C(P1CN1)=[O:2]
bonds: broken O2–H3; formed N1–H3
barrier: 129 ± 2 kJ/mol
reaction energy: -70 ± 2 kJ/mol

reactant: O/C(=N/[CH3:1])[P:2]1N[CH2:3]1
product: O/C(N=[CH2:1])=[P:2]/N[CH3:3]
bonds: broken C1–H4, P2–C3; formed C3–H4
barrier: 288 ± 9 kJ/mol
reaction energy: 15 ± 2 kJ/mol

reactant: C/N=[C:1](/[OH:2])[P:3]1CN1
product: C1N[PH:3]1.CN=[C:1]=[O:2]
bonds: broken C1–P3, O2–H4; formed P3–H4
barrier: 295 ± 2 kJ/mol
reaction energy: 27 ± 2 kJ/mol